[1,3] hydrogen shift: 6 computed examples (gas phase, electronic energies; closed-shell steps only; ±0.02 eV)

barrier, reaction energy in eV
CO/C(N)=C\Br>>COC(=N)CBr  2.26  -0.70
CC1NCONC1=N>>CC1NCON=C1N  1.80  -0.33
CN/C=C(\N)OC(C)(C)O>>CN/C=C(\[NH-])[OH+]C(C)(C)O  2.83  2.65
O=C(/C=C1/CNN1)CF>>OC(=C=C1CNN1)CF  3.06  1.44
CC(=O)C1(C)C=C1N>>C=C(O)C1(C)C=C1N  2.97  0.51
CC(=N)NC=O>>C/C(N)=N\C=O  1.78  0.10